Calculated relative energies of isomers, kcal/mol (gas phase, electronic energies; best shapes found; ±0.5 kcal/mol)

isomer,energy
NC(Cl)/C=C/CBr,0.0
N[C@@H]1[C@@H](Cl)C[C@@H]1Br,3.0
N[C@@H]1[C@@H](Cl)[C@@H]1CBr,9.9